Addition, calculated (electronic energies, gas phase; relative to separate molecules; ±3 kJ/mol)

barrier, reaction energy in kJ/mol
C/C=C/C(C)Br.O=CCC[SiH3]>>C=C[C@H]([C@H](C)Br)[C@@H](O)CC[SiH3]  144  -47
C=Cc1nosc1=O.CN1[SiH2]C1=O>>CN1C(=O)[SiH]1C/C=C1\NOSC1=O  116  -70
CN/C=C\S.N#C/C=N/CO>>C/N=C/C(S)C(=N)/C=N/CO  123  -50
CC1=C(S)CS1.NCCN=C=O>>CC1(C(=O)NCCN)SCC1=S  92  -89
CC#CCO.N=C1C=NO1>>CC(=C=CO)N1CC(=N)O1  120  -102
C#C/C(C)=C\N.C/C=C\C(=N)S>>C#CC(=C)[C@@H](N)[C@H](CC)C(=N)S  141  -72